[1,5] shift of a group, calculated (electronic energies, gas phase; closed-shell steps only; machine-learned potential, ±0.6 kcal/mol)

(reaction energy; kcal/mol)
CSN/C(C)=C(/O)N=N>>CSN/N=C(/O)C(C)=N  -6.3
CC1N=CN=N1>>Cn1cnnc1  -14.6
CC1N=CN=N1>>Cn1cncn1  -23.1
NC#CC1=NC1(F)F>>NC(F)=C=C1N=C1F  18.7
CC(=C=C=C=O)CS>>C=C(C)C#CC(=O)S  -13.9
CC/C(C)=C\C(=O)C#CN=O>>C=C(C)/C=C(/C#CN=O)OC  16.8